Easiest computed reactions found for O=C(F)Cc1ccc(Cl)cc1, by partner (gas phase, no zero-point energy; reactants and products apart; closed-shell steps only; machine-learned potential, ±1 kcal/mol)

| partner | products | barrier (kcal/mol) | reaction energy (kcal/mol) |
|---|---|---|---|
| hydrogen cyanide | N=CO/C(F)=C/c1ccc(Cl)cc1 | 42.3 | 14.1 |
| furan | O=C(F)CC1=C[C@H]2C(Cl)=C[C@@H]1[C@H]1OC=C[C@H]12 | 40.7 | 11.5 |
| formic acid | O=COC(O)(F)Cc1ccc(Cl)cc1 | 13.9 | -4.4 |
| methanol | COC(=O)Cc1ccc(Cl)cc1.F | 28.6 | -10.9 |
| 1,3-butadiene | O=C(F)CC1=CC=C(Cl)[C@H]2CC=CC[C@@H]12 | 36.2 | -11.9 |
| 1-methoxybutadiene | CO[C@H]1C=CC[C@@H]2C(CC(=O)F)=CC=C(Cl)[C@H]12 | 38.0 | -7.2 |
| methyl vinyl ether | COCCC(C(=O)F)c1ccc(Cl)cc1 | 69.8 | -21.0 |
| methanethiol | CSC(=O)Cc1ccc(Cl)cc1.F | 31.7 | -5.7 |
| hydrogen chloride | OC(F)(Cl)Cc1ccc(Cl)cc1 | 32.8 | -1.2 |